Computed activation energies (gas phase, no zero-point energy; closed-shell steps only)

{
  "reactant": "C=CC1(C)SCCCS1",
  "reactions_kcal_mol": [
    {
      "product": "C=CC(=C)SCCCS",
      "barrier": 58.0,
      "error": 2.1
    },
    {
      "product": "C/C1=C/CSCCCS1",
      "barrier": 59.2,
      "error": 2.1,
      "type": "[1,3] shift of a group"
    },
    {
      "product": "C/C=C(/C)SCCC=S",
      "barrier": 63.5,
      "error": 2.1
    },
    {
      "product": "C[C@]12C[C@H]1SCCCS2",
      "barrier": 67.8,
      "error": 2.1
    },
    {
      "product": "C=CCSC(C)(S)C=C",
      "barrier": 78.5,
      "error": 2.1
    },
    {
      "product": "C[C@H]1[C@@H]2CS[C@@]1(C)SC2",
      "barrier": 91.4,
      "error": 0.7
    },
    {
      "product": "C=S.CC1=CCCCS1",
      "barrier": 95.4,
      "error": 0.6
    }
  ]
}

---

{
  "reactant": "C#CC(N)=C=C=NO",
  "reactions_kcal_mol": [
    {
      "product": "NC1=C=CN(O)C#C1",
      "barrier": 40.0,
      "error": 0.6,
      "type": "ring closure (ring of 6)"
    },
    {
      "product": "C#CC(=N)C=C=NO",
      "barrier": 46.9,
      "error": 0.6,
      "type": "[1,3] hydrogen shift"
    }
  ]
}

---

{
  "reactant": "CC(C)/C=C1/C=CC=[S+]1",
  "reactions_kcal_mol": [
    {
      "product": "C[C+](C)Cc1cccs1",
      "barrier": 22.4,
      "error": 0.6,
      "type": "[1,2] hydrogen shift"
    },
    {
      "product": "C[CH+]CCc1cccs1",
      "barrier": 41.0,
      "error": 0.6
    },
    {
      "product": "CC(C)c1cccc[s+]1",
      "barrier": 78.5,
      "error": 0.6
    },
    {
      "product": "C[C@H]1CC2=[S+]C=C[C@@H]2C1",
      "barrier": 92.8,
      "error": 0.7
    },
    {
      "product": "CC(C)CC1=C2C=C[S+]21",
      "barrier": 93.5,
      "error": 0.7
    }
  ]
}

---

{
  "reactant": "CC1=CC(C)NC(=N)O1",
  "reactions_kcal_mol": [
    {
      "product": "CC1=CC(C)N=C(N)O1",
      "barrier": 45.4,
      "error": 0.6,
      "type": "[1,3] hydrogen shift"
    },
    {
      "product": "C/C(O)=C/C(C)N=C=N",
      "barrier": 62.8,
      "error": 0.6
    },
    {
      "product": "C=C/C=C(/C)OC(=N)N",
      "barrier": 67.0,
      "error": 0.7
    },
    {
      "product": "C/C(=C/C(C)N)OC#N",
      "barrier": 68.8,
      "error": 0.6
    },
    {
      "product": "C=C=CC(C)NC(N)=O",
      "barrier": 73.8,
      "error": 0.7
    },
    {
      "product": "CC(=O)/C=C(/C)NC=N",
      "barrier": 85.3,
      "error": 0.6
    },
    {
      "product": "C.Cc1ccnc(=N)o1",
      "barrier": 99.8,
      "error": 0.7,
      "type": "loss of methane"
    }
  ]
}